Computed reactions and their energies (gas phase, no zero-point energy; products apart; from a machine-learned potential, ±3 kJ/mol)

reaction, reaction energy (kJ/mol)
C=C(Br)C(=O)C(C)(C)C >> CC(C)(C)C1=C(Br)CO1  +97
C=C(Br)C(=O)C(C)(C)C >> CC1(C)CC(C)(Br)C1=O  -26
C=C(Br)C(=O)C(C)(C)C >> CC(C)(C)C1(O)C=C1Br  +154
C=C(Br)C(=O)C(C)(C)C >> Br.C#CC(=O)C(C)(C)C  +124
C=C(Br)C(=O)C(C)(C)C >> Br.C=C1CC(C)(C)C1=O  +67
C=C(Br)C(=O)C(C)(C)C >> CC(C)(C)C(=O)/C=C\Br  -4